Addition: 10 computed examples (gas phase, electronic energies; relative to separate molecules; closed-shell steps only)

(reaction energy, barrier; kcal/mol)
N=C=NCc1ccccc1.O=CO → N/C(=N/Cc1ccccc1)OC=O: -14.9 ± 0.9, 12.6 ± 0.9
F.N=C=NCO → N=C(F)NCO: -22.7 ± 0.4, 30.5 ± 0.4
N=C=NCc1ccccc1.NO → NO/C(N)=N\Cc1ccccc1: -22.1 ± 0.8, 37.9 ± 0.8
CCO.O=C1C=C(CF)C(=O)N1 → CCO[C@@H]1C(=O)NC(=O)[C@H]1CF: -16.6 ± 0.8, 44.0 ± 0.8
CN=C=N.c1c[nH]cn1 → C=NC(=N)C1NC=CN1: 13.4 ± 0.6, 52.3 ± 0.7
C#N.N=C=NCc1ccccc1 → N#CC1C=CCC=C1CN=C=N: 6.1 ± 0.9, 53.0 ± 0.9
COCN=C=N.P → COCN(P)C=N: -25.3 ± 0.5, 56.7 ± 0.5
C=CC(=C)C.N=C=NCC1CO1 → C/C=C(/C)CC1(CN=C=N)CO1: -25.6 ± 0.8, 59.2 ± 0.8
N.O=C(O)CC1=CC(=O)NC1=O → NC1(CC(=O)O)C=C(O)NC1=O: 7.9 ± 0.8, 68.8 ± 0.9
CNC.N=C=NCCC(=O)O → CNC/C(N)=N\CCC(=O)O: -22.8 ± 0.8, 78.1 ± 0.8